Substituent effects on [R]C1C=C(F)C1 (ring opening), calculated (gas phase, electronic energies; lowest routes found; ±0.03 eV)

R = amino: NC1C=C(F)C1 → C=C(F)/C=C/N

| R | barrier (eV) | reaction energy (eV) |
|---|---|---|
| amino | 1.00 | -0.67 |
| dimethylphosphino | 1.39 | -0.48 |
| tert-butyl | 1.47 | -0.47 |
| carbamoyl | 1.48 | -0.52 |
| 2-oxopropyl | 1.53 | -0.41 |
| carboxymethyl | 1.54 | -0.40 |
| H | 1.58 | -0.45 |